Calculated reactions, lowest barriers found (gas phase, electronic energies; products apart)

Start: O=[N+]([O-])/C=C\[SiH3]
  [O-][N+]1=CC[SiH2]O1   barrier 1.72 ± 0.02 eV, energy change -1.25 ± 0.02 eV
  [O-]/[N+](O)=C/C=[SiH2]   barrier 2.00 ± 0.02 eV, energy change 1.06 ± 0.02 eV
  C#C.O=NO[SiH3]   barrier 2.24 ± 0.02 eV, energy change 0.67 ± 0.02 eV
  O=NO/C=C\[SiH3]   barrier 2.57 ± 0.02 eV, energy change 0.01 ± 0.02 eV
  [O-][N+](O)=C=C[SiH3]   barrier 2.84 ± 0.02 eV, energy change 1.84 ± 0.02 eV

Start: CC/N=C1\N=C=C(C)CN1
  C=C(C)C#N.CCN=C=N   barrier 1.02 ± 0.03 eV, energy change -1.08 ± 0.03 eV
  C=N.CC#CN=C=NCC   barrier 1.55 ± 0.03 eV, energy change 0.95 ± 0.03 eV
  CCNC1=NCC(C)=C=N1   barrier 2.06 ± 0.03 eV, energy change -0.29 ± 0.03 eV
  C=C1[C]N=C(NCC)NC1   barrier 2.23 ± 0.03 eV, energy change 0.40 ± 0.03 eV
  C/C=N/C1=NC=C(C)CN1   barrier 2.41 ± 0.03 eV, energy change -2.11 ± 0.03 eV
  C/C=N\C1=NC=C(C)CN1   barrier 2.54 ± 0.03 eV, energy change -1.98 ± 0.03 eV

Start: CCC(O)(O)C(C)=C=O
  CC/C(O)=C(/C)C(=O)O   barrier 1.65 ± 0.02 eV, energy change -0.94 ± 0.02 eV
  CC#CO.CCC(=O)O   barrier 1.84 ± 0.02 eV, energy change 1.23 ± 0.02 eV
  CCC(=O)C(C)=C=O.O   barrier 1.86 ± 0.02 eV, energy change 0.04 ± 0.02 eV
  CC=C=O.CCC(=O)O   barrier 2.36 ± 0.02 eV, energy change -0.03 ± 0.02 eV
  CC1=C(O)CCC1(O)O   barrier 3.16 ± 0.02 eV, energy change -0.54 ± 0.02 eV
  CC.CC(=C=O)C(=O)O   barrier 3.41 ± 0.02 eV, energy change -0.26 ± 0.02 eV

Start: CC(C)/C=C\[N+](=O)[O-]
  CC(C)C1C=[N+]([O-])O1   barrier 2.15 ± 0.02 eV, energy change 0.73 ± 0.02 eV
  CC(C)/C=C\ON=O   barrier 2.50 ± 0.02 eV, energy change -0.04 ± 0.02 eV
  C[C@@H]1C[C@H]1/C=[N+](/[O-])O   barrier 2.74 ± 0.09 eV, energy change 0.73 ± 0.02 eV
  CC(C)C=C=[N+]([O-])O   barrier 2.79 ± 0.02 eV, energy change 1.56 ± 0.02 eV
  CC1C=CN(O)OC1   barrier 3.00 ± 0.09 eV, energy change 0.38 ± 0.02 eV